Loss of methanol: 6 computed examples (gas phase, no zero-point energy; products apart; closed-shell steps only)

barrier, reaction energy in kcal/mol
C=C1CN(OC)C(F)N1 | C=C1CN=C(F)N1.CO | 57.8 ± 2.1 | -24.9 ± 0.6
COC1([SiH3])N=C(C)[SiH2]O1 | CO.Cc1nc([SiH3])o[siH]1 | 66.4 ± 0.6 | 32.0 ± 0.7
COCN(C)/C=C\c1ccco1 | C=[N+]([CH2-])/C=C\c1ccco1.CO | 68.2 ± 0.9 | 52.8 ± 0.8
COC1([SiH3])N=C(C)[SiH2]O1 | C=C1N=C([SiH3])O[SiH2]1.CO | 79.8 ± 0.6 | 14.9 ± 0.7
OCCNC([SiH3])C[SiH3] | C=NC([SiH3])C[SiH3].CO | 83.6 ± 2.1 | 21.1 ± 0.6
C=C(OC)C(C)CCl | C=C=C(C)CCl.CO | 85.9 ± 0.6 | 33.4 ± 0.6